Calculated start, saddle point and product (electronic energies, gas phase; ±0.016 eV)

C=CC(=C)C(C)(C)CC → C=C.C=CC(C)=C(C)C (loss of ethylene)

Start (Å)
C -0.81 -0.20 2.87
C -0.09 0.39 1.91
C -0.58 0.64 0.54
C -1.82 1.08 0.35
C 0.40 0.36 -0.59
C -0.24 0.55 -1.96
C 1.58 1.33 -0.49
C 0.95 -1.08 -0.46
C -0.11 -2.17 -0.51
H -1.81 -0.56 2.67
H -0.41 -0.34 3.86
H 0.93 0.69 2.14
H -2.24 1.24 -0.63
H -2.46 1.31 1.20
H 0.49 0.30 -2.74
H -0.55 1.58 -2.11
H -1.11 -0.09 -2.10
H 2.15 1.19 0.43
H 2.27 1.17 -1.32
H 1.24 2.36 -0.52
H 1.68 -1.23 -1.25
H 1.49 -1.15 0.48
H -0.85 -2.03 0.27
H 0.35 -3.15 -0.37
H -0.63 -2.18 -1.47

Saddle point (Å), 2.44 eV above the start
C -0.64 0.31 2.99
C -0.01 0.74 1.88
C -0.50 0.62 0.52
C -1.80 0.06 0.26
C 0.44 0.48 -0.57
C -0.12 0.73 -1.96
C 1.80 1.13 -0.41
C 0.80 -1.25 -0.56
C -0.30 -2.16 -0.64
H -1.60 -0.18 2.96
H -0.18 0.44 3.96
H 0.96 1.20 2.01
H -2.30 0.45 -0.62
H -2.49 0.03 1.10
H 0.67 0.59 -2.70
H -0.48 1.76 -2.04
H -0.93 0.06 -2.21
H 2.30 0.85 0.51
H 2.45 0.84 -1.24
H 1.71 2.22 -0.43
H 1.42 -1.25 -1.46
H 1.41 -1.37 0.33
H -1.54 -1.04 -0.06
H -0.55 -2.79 0.20
H -0.72 -2.44 -1.60

Product (Å), 0.90 eV from the start
C -0.37 -0.15 2.84
C 0.20 0.51 1.82
C -0.40 0.70 0.50
C -1.80 0.17 0.35
C 0.28 1.30 -0.51
C -0.25 1.44 -1.91
C 1.66 1.89 -0.37
C 0.79 -2.28 -0.61
C -0.12 -3.25 -0.75
H -1.35 -0.58 2.77
H 0.16 -0.27 3.78
H 1.20 0.90 1.98
H -2.25 0.43 -0.60
H -2.44 0.57 1.13
H 0.54 1.19 -2.62
H -0.53 2.47 -2.11
H -1.10 0.80 -2.12
H 1.98 2.03 0.66
H 2.39 1.26 -0.87
H 1.69 2.86 -0.86
H 1.23 -1.79 -1.46
H 1.11 -1.95 0.37
H -1.81 -0.92 0.44
H -0.56 -3.74 0.11
H -0.44 -3.58 -1.72

Bond lengths, start to saddle to product (Å; atoms in order): C5–C8 1.54, 1.76, 3.62; C9–H23 1.09, 1.77, 3.11; C4–H23 3.26, 1.17, 1.09